Calculated reaction energies (gas phase, electronic energies; relative to the pair in contact; products in contact; ±0.6 kcal/mol)

Reactant: CS/C=C\[N+](=O)[O-].[Br-]
Product: CBr.O=[N+]([O-])/C=C\[S-]
Reaction energy: 23.2 kcal/mol

Reactant: CS/C=C\[N+](=O)[O-].[Br-]
Product: CS/C=C/Br.O=N[O-]
Reaction energy: 32.3 kcal/mol

Reactant: CP(C)/C=C/[N+](=O)[O-].[Cl-]
Product: CP(C)/C=C/Cl.O=N[O-]
Reaction energy: 14.8 kcal/mol

Reactant: CP(C)/C=C/[N+](=O)[O-].[Cl-]
Product: CP(C)/C=[C-]/[N+](=O)O.[Cl-]
Reaction energy: 28.1 kcal/mol

Reactant: CP(C)/C=C/[N+](=O)[O-].[Cl-]
Product: C#CP(C)C.O=[NH+][O-].[Cl-]
Reaction energy: 14.7 kcal/mol

Reactant: CP(C)/C=C/[N+](=O)[O-].[Cl-]
Product: C/P=C/C=[N+]([O-])[O-].CCl
Reaction energy: 24.1 kcal/mol

Reactant: C=C[N+](=O)[O-].O=N[O-]
Product: C=CON=O.O=N[O-]
Reaction energy: 6.9 kcal/mol

Reactant: C=C[N+](=O)[O-].O=N[O-]
Product: C=CN=O.O=[N+]([O-])[O-]
Reaction energy: 7.9 kcal/mol

Reactant: N/C=C/[N+](=O)[O-].[Cl-]
Product: N/C=C\Cl.O=N[O-]
Reaction energy: 20.4 kcal/mol